Computed reactant, transition state and product (electronic energies, gas phase; from a machine-learned potential, ±0.6 kcal/mol)

N=NCCC(O)NO → N=[NH+]CCC([O-])NO ([1,5] hydrogen shift)

17
reactant, positions in Å
N -1.5 -2.5 0.5
N -1.0 -1.4 0.5
C 0.3 -1.3 -0.2
C 0.2 -0.0 -1.1
C 0.0 1.3 -0.4
O -1.2 1.4 0.2
N 1.1 1.8 0.4
O 1.2 0.9 1.5
H -2.4 -2.4 1.0
H 1.0 -1.2 0.6
H 0.4 -2.2 -0.8
H -0.5 -0.2 -1.8
H 1.2 -0.0 -1.6
H 0.0 2.1 -1.3
H -1.3 0.6 0.7
H 2.0 1.7 -0.1
H 1.0 1.4 2.3

17
transition state, 41 kcal/mol above the reactant
N -1.8 -1.9 0.5
N -0.9 -1.1 0.6
C 0.3 -1.2 -0.3
C 0.4 -0.0 -1.2
C -0.1 1.2 -0.5
O -1.3 0.9 0.1
N 0.9 1.8 0.5
O 1.1 0.8 1.5
H -2.5 -1.7 1.3
H 1.2 -1.3 0.3
H 0.1 -2.2 -0.9
H -0.2 -0.2 -2.1
H 1.4 0.1 -1.6
H -0.2 2.0 -1.3
H -0.8 -0.3 1.3
H 1.8 1.9 -0.0
H 0.9 1.3 2.3

17
product, 40 kcal/mol relative to the reactant
N -1.8 -1.8 0.6
N -0.8 -1.0 0.6
C 0.3 -1.3 -0.3
C 0.5 -0.0 -1.2
C -0.1 1.2 -0.6
O -1.3 0.8 -0.0
N 0.8 1.8 0.4
O 1.1 0.8 1.5
H -2.4 -1.6 1.4
H 1.1 -1.5 0.3
H -0.0 -2.1 -0.9
H -0.1 -0.2 -2.2
H 1.5 0.1 -1.5
H -0.2 2.0 -1.3
H -0.6 -0.4 1.4
H 1.7 2.0 -0.0
H 0.9 1.3 2.3

Bond lengths, start to saddle to product (Å; atoms in order): O6–H15 0.97, 1.79, 2.01; N2–H15 1.99, 1.03, 1.02